Easiest reactions found, calculated (gas phase, electronic energies; relative to the pair in contact; products in contact; machine-learned potential)

# N=CC1CO1.[F-]
1. N=CC([O-])CF; activation energy 12 ± 1 kcal/mol   energy change -11 ± 1 kcal/mol
2. N=CC(F)C[O-]; activation energy 13 ± 1 kcal/mol   energy change -6 ± 1 kcal/mol
3. C=C([O-])C=N.F; activation energy 38 ± 1 kcal/mol   energy change -35 ± 1 kcal/mol
4. F.N=C/C=C/[O-]; activation energy 40 ± 2 kcal/mol   energy change -47 ± 1 kcal/mol

# COC=N.[F-]
1. CF.N=C[O-]; activation energy 14 ± 1 kcal/mol   energy change -11 ± 1 kcal/mol  (substitution at carbon)
2. C=NOC.[F-]; activation energy 42 ± 1 kcal/mol   energy change 34 ± 1 kcal/mol

# N=CS.[O-]O
1. OO.[NH-]C#[SH]; activation energy 4 ± 1 kcal/mol   energy change 1 ± 1 kcal/mol  (hydrogen transfer between molecules)